Addition, calculated reaction energy and barrier (gas phase, no zero-point energy; relative to separate molecules; closed-shell steps only; from a machine-learned potential)

reaction energy, barrier in kcal/mol
- C=C(N)/C=N/N.N=C=C=CO → C=C(N)C(NN)C(=C=N)C=O: -30.9 ± 0.8, 13.6 ± 0.8
- COC(C)N=S.CP(C)OC=N → CO/C(C)=N/SNCOP(C)C: -34.5 ± 2.2, 17.8 ± 2.2
- NC1=CCCP1.SC[C@H]1C[C@@H]1Br → N[C@@]1(SC[C@H]2C[C@@H]2Br)CCCP1: -17.8 ± 0.9, 20.9 ± 0.9
- C=CCC(C)=N.Oc1cc[nH]c1 → CC(=N)C[C@H](C)[C@H]1NC=CC1=O: -28.2 ± 0.8, 26.6 ± 0.9
- C=CNN.SC#CCOCl → CC(NN)C(S)=C=COCl: -24.8 ± 0.7, 31.5 ± 0.7
- C=CP(C)Cl.FC1N=CNO1 → C[C@H](N1C=NO[C@H]1F)P(C)Cl: -29.1 ± 0.8, 31.9 ± 0.8
- C=C1NC2CN12.CC1(OP)CC1 → CC1(OPC[C@H]2N[C@@H]3CN23)CC1: -28.3 ± 0.8, 34.0 ± 0.9
- C=NC1CC1=C.CC(Br)C#N → C=N[C@H]1C[C@H]1CN=C=C(C)Br: -8.1 ± 0.8, 37.0 ± 0.9
- C[SiH]1CCC1.N#CCC1=CNO1 → C[Si]1(/N=C/CC2=CNO2)CCC1: -26.0 ± 0.8, 42.9 ± 0.8
- C=CP(C)Cl.FC1N=CNO1 → C[C@H]([C@H]1N=C(F)ON1)P(C)Cl: -22.3 ± 0.8, 47.2 ± 0.8
- C=C(N)OC=N.CCC(F)C=O → CCC(F)COCC(=N)OC=N: -13.8 ± 0.8, 52.4 ± 0.8
- C#CC(C)=N.[CH2-][S+](C)C → [CH2-][S+](C)CC=C=C(C)N: -21.5 ± 0.6, 54.0 ± 0.8
- C=C1CCC1P.OC1(OCl)CC1 → P[C@H]1CC[C@H]1COC1(OCl)CC1: -15.0 ± 0.8, 54.7 ± 0.8
- O=C=C1CC=N1.OCCl → O=CC1=NC(OCCl)C1: -28.7 ± 0.6, 57.1 ± 0.6
- C/N=C(/F)CN.CB(N)CCO → CN[C@](F)(CN)[C@H](O)CB(C)N: -20.9 ± 0.8, 82.6 ± 0.9